Calculated reaction energies (gas phase, no zero-point energy; reactants and products apart; closed-shell steps only; ±0.6 kcal/mol)

**C=C(C=S)C(C)(O)CC**
  C=C1[C@@H](S)O[C@@]1(C)CC   reaction energy 9 kcal/mol
  C=C=CS.CCC(C)=O   reaction energy 26 kcal/mol
  C=C(C=S)/C(C)=C\C.O   reaction energy 14 kcal/mol  (loss of water)
  CC1(O)CCC/C1=C\S   reaction energy -15 kcal/mol
  C=C(C=S)C(C)=O.CC   reaction energy 10 kcal/mol  (loss of ethane)
  C.C=C(C=S)C(=O)CC   reaction energy 8 kcal/mol  (loss of methane)

---

**C=C1CC1(S)N=C=O**
  C#CC/C(S)=N\C=O   reaction energy 6 kcal/mol
  C=C1CC1=S.N=C=O   reaction energy 20 kcal/mol  (loss of isocyanic acid)
  C=C1CC1=S.N#CO   reaction energy 44 kcal/mol
  C=C1C=C1S.N#CO   reaction energy 53 kcal/mol

---

**CCC(C)(C)C=C=O**
  C[C@@H]1[C@H](C=O)C1(C)C   reaction energy 5 kcal/mol
  CC[C@@]1(C)C[C@H]1C=O   reaction energy 4 kcal/mol
  C=C.CC(C)=CC=O   reaction energy 23 kcal/mol  (loss of ethylene)
  CC1(C)CCC(=O)C1   reaction energy -22 kcal/mol
  C#CO.C=C(C)CC   reaction energy 56 kcal/mol
  C#CO.CC=C(C)C   reaction energy 55 kcal/mol
  C=C=O.CC=C(C)C   reaction energy 21 kcal/mol  (loss of ketene)
  CCC1(C)C=C(O)C1   reaction energy 12 kcal/mol

---

**C[C@@H]1NC[C@@]1(C)C=O**
  C=C(C)C=O.CC=N   reaction energy 7 kcal/mol  (retro-[2+2] cycloaddition)
  C/C=C(\C)C=O.C=N   reaction energy 10 kcal/mol  (retro-[2+2] cycloaddition)
  C=CC(C)(C=O)CN   reaction energy -5 kcal/mol
  C[C@@H]1NC[C@@H]1C.[C-]#[O+]   reaction energy 2 kcal/mol  (loss of carbon monoxide)
  C.CC1(C=O)C=NC1   reaction energy 19 kcal/mol  (loss of methane)

---

**C1CPNN1.C=CC1(C)C=C1**
  CC(P1CCNN1)C1(C)C=C1   reaction energy -28 kcal/mol  (addition)
  CC(N1CCPN1)C1(C)C=C1   reaction energy -17 kcal/mol  (addition)

---

**CN(O)CC1C=CCS1**
  CN1C[C@@H]2SCC[C@@H]2O1   reaction energy -12 kcal/mol
  C=NCC1C=CCS1.O   reaction energy -21 kcal/mol  (loss of water)
  C=[N+]([O-])CC1C=CCS1.[H][H]   reaction energy 33 kcal/mol  (loss of hydrogen)
  C=CCC(=S)CN(C)O   reaction energy 16 kcal/mol
  C/N=C\C1C=CCS1.O   reaction energy -20 kcal/mol  (loss of water)
  C/N=C/C1C=CCS1.O   reaction energy -24 kcal/mol  (loss of water)